[R]C1C(=O)NC(=O)C1CN ([1,3] hydrogen shift): computed barriers for 5 substituents R (electronic energies, gas phase; closed-shell steps only; lowest routes found; ±0.8 kcal/mol)

R = acetoxy: CC(=O)O[C@H]1C(=O)NC(=O)[C@H]1CN → CC(=O)O[C@H]1C(=O)N=C(O)[C@H]1CN

| R | barrier (kcal/mol) | reaction energy (kcal/mol) |
|---|---|---|
| cyano | 54.4 | 15.8 |
| carboxymethyl | 55.7 | 17.6 |
| cyanomethyl | 54.4 | 13.1 |
| H | 55.5 | 17.8 |
| acetoxy | 58.0 | 15.6 |